[4+2] cycloaddition, calculated (gas phase, electronic energies; relative to separate molecules)

barrier, reaction energy in kcal/mol
C=CC(=N)CCl.CC1CCC=N1 | C[C@@H]1CC[C@H]2NC(CCl)=CCN12 | 14.3 ± 0.8 | -28.5 ± 0.8
C#C/N=C1/CO1.C#CC1(N)CO1 | N[C@@]1(C2=CC=C=N[C@@]23CO3)CO1 | 27.6 ± 0.8 | -47.0 ± 0.8
C=C=CC#CF.CC(=O)C(=O)P | C=C1C=C=C(F)OC1(C)C(=O)P | 21.2 ± 0.8 | -32.5 ± 0.9
C=CC/N=C\C.ClC1=CC=C=C1 | C/C=N\C[C@@H]1C[C@H]2C=C1C=C2Cl | 24.5 ± 2.2 | -25.8 ± 2.2
CC1=C(C=S)C1.O=c1oocc1Br | C[C@@]12CC1=CS[C@@]1(Br)C(=O)OO[C@H]12 | 16.9 ± 0.9 | -36.1 ± 0.9
C=C=C/C=C/C.SC1NC=CO1 | C=C1C=C[C@@H](C)[C@@H]2O[C@@H](S)N[C@H]12 | 21.7 ± 0.8 | -58.3 ± 0.8
Cl/C=C/CBr.S=C/N=C/Br | Cl[C@@H]1[C@H](Br)N=CS[C@H]1CBr | 13.7 ± 0.7 | -44.8 ± 0.7
CC1=C(C=S)C1.O=c1oocc1Br | C[C@@]12CC1=CSO[C@@]21OOC=C1Br | 38.4 ± 0.9 | 2.7 ± 0.9
C=C1CC1=C=O.O=C(O)CBr | O=C1OC(O)(CBr)CC2=C1C2 | 27.5 ± 0.8 | -10.8 ± 0.8
CC(C)=CC=N.N/C(=C/Cl)CS | CC1(C)C=CN[C@@](N)(CS)[C@H]1Cl | 25.9 ± 0.8 | -34.8 ± 0.8